Ring opening: 8 computed examples (gas phase, electronic energies; from a machine-learned potential)

(reaction energy, barrier; kcal/mol)
CC1=C(C(N)=S)N(N)N1 | CC(=N)/C(=N/N)C(N)=S | -41.0 ± 0.6 | 16.1 ± 0.6
BrC1=CCOC=C1 | C=C/C(Br)=C\C=O | 2.2 ± 0.5 | 22.4 ± 0.5
N=NC1CC1=S | C=C([S-])C=[N+]=N | 17.2 ± 2.0 | 26.7 ± 0.5
N=NC1=CC1 | C=C[C]N=N | -20.4 ± 0.4 | 27.5 ± 0.4
CC1=C(C2=CC2)CO1 | C=C(C(C)=O)C1=CC1 | -23.4 ± 0.3 | 28.3 ± 0.3
O=C(OC=S)C1NS1 | O=C(/C=[NH+]\[S-])OC=S | 1.6 ± 0.6 | 37.9 ± 2.1
CN1CC2=C1B(O)CC2 | C=C1CCB(O)/C1=N/C | -23.1 ± 0.6 | 39.0 ± 0.6
C1P[C@@H]2N[C@H]12 | C1=[NH+][CH-]CP1 | -1.2 ± 0.4 | 41.2 ± 2.0